Loss of acetaldehyde, calculated (gas phase, no zero-point energy; closed-shell steps only; machine-learned potential, ±0.6 kcal/mol)

barrier in kcal/mol
- C=C(F)CC(C)O → C=C(C)F.CC=O: 43
- CC(=O)C(C)NS → C/C=[NH+]/[S-].CC=O: 51
- C=C(C)C#C[C@](C)(Cl)[C@H](C)O → C=C(C)C#CC(C)Cl.CC=O: 91
- CCC[C@](C)(CC#N)[C@H](C)O → CC=O.CCCC(C)CC#N: 92
- C=CSC(C=C)CC(C)=O → C=CSC(=C)C=C.CC=O: 78
- C/C(=C\CO)OC(C)O → CC(=O)CCO.CC=O: 31